Calculated start, saddle point and product (electronic energies, gas phase; from a machine-learned potential, ±0.6 kcal/mol)

C[C@]1([C@H](N)Cl)CCCO1 → CC1(C=N)CCCO1.Cl (loss of hydrogen chloride)

21
reactant, positions in Å
C -0.334 1.256 1.527
C 0.149 0.387 0.382
C 1.596 0.680 -0.028
N 2.082 -0.335 -0.886
Cl 2.670 0.899 1.452
C -0.770 0.524 -0.847
C -1.713 -0.666 -0.699
C -0.772 -1.707 -0.123
O 0.061 -0.987 0.786
H -1.410 1.126 1.644
H -0.128 2.307 1.326
H 0.157 0.975 2.453
H 1.650 1.651 -0.517
H 3.026 -0.146 -1.188
H 2.063 -1.222 -0.400
H -0.192 0.428 -1.765
H -1.281 1.485 -0.848
H -2.162 -0.975 -1.640
H -2.508 -0.449 0.014
H -0.164 -2.155 -0.914
H -1.266 -2.496 0.438

21
transition state, 22.0 kcal/mol above the reactant
C -0.258 1.047 1.471
C 0.078 0.253 0.214
C 1.474 0.588 -0.181
N 2.376 -0.322 -0.202
Cl 3.277 2.133 1.227
C -0.905 0.512 -0.945
C -1.886 -0.646 -0.792
C -0.957 -1.768 -0.372
O 0.003 -1.148 0.494
H -1.304 0.879 1.722
H -0.078 2.109 1.312
H 0.375 0.723 2.293
H 1.762 1.596 -0.444
H 3.341 -0.001 -0.234
H 2.131 -1.244 0.130
H -0.396 0.446 -1.907
H -1.361 1.495 -0.863
H -2.428 -0.868 -1.708
H -2.606 -0.438 -0.001
H -0.447 -2.201 -1.238
H -1.439 -2.562 0.191

21
product, 8.8 kcal/mol relative to the reactant
C -0.512 1.035 1.625
C -0.071 0.268 0.388
C 1.361 0.613 0.061
N 2.327 -0.207 0.041
Cl 4.810 1.381 -0.714
C -0.986 0.527 -0.828
C -1.903 -0.693 -0.820
C -0.945 -1.767 -0.347
O -0.165 -1.130 0.666
H -1.571 0.861 1.808
H -0.352 2.105 1.492
H 0.052 0.699 2.492
H 1.569 1.657 -0.176
H 3.828 0.557 -0.380
H 1.999 -1.141 0.293
H -0.400 0.548 -1.748
H -1.514 1.473 -0.738
H -2.339 -0.905 -1.793
H -2.707 -0.567 -0.095
H -0.300 -2.103 -1.164
H -1.424 -2.632 0.105

Changing bonds at start, saddle and product (Å; atoms numbered as listed): C3–Cl5 1.84, 2.76, 3.62; N4–H14 1.01, 1.02, 1.74; Cl5–H14 2.86, 2.59, 1.32